Calculated reactions (gas phase, electronic energies; products apart; from a machine-learned potential, ±0.5 kcal/mol)

reactant: O[C:2]1([OH:1])OCC[O:3]1
product: O[C:2](OCC[OH:3])=[O:1]
bonds: broken O1-H4, C2-O3; formed O3-H4
reaction energy: -11 kcal/mol
barrier: 35 kcal/mol

reactant: C1CO[C:2]([OH:1])([OH:3])O1
product: C1CO[C:2](=[O:1])O1.[OH2:3]
bonds: broken O1-H4, C2-O3; formed O3-H4
reaction energy: -3 kcal/mol
barrier: 39 kcal/mol

reactant: O[C:1]1(O)[O:2][CH2:3][CH2:4][O:5]1
product: O[C:1](O)=[O:2].[CH3:3][CH:4]=[O:5]
bonds: broken C1-O5, O2-C3, C4-H6; formed C3-H6
reaction energy: -9 kcal/mol
barrier: 67 kcal/mol

reactant: O[C:1]1(O)[O:2]C[CH2:3][O:4]1
product: C1[O:2][CH2:3]1.O[C:1](O)=[O:4]
bonds: broken C1-O2, C3-O4; formed O2-C3
reaction energy: 17 kcal/mol
barrier: 79 kcal/mol